Calculated reaction energies (gas phase, electronic energies; products apart; closed-shell steps only; machine-learned potential, ±0.6 kcal/mol)

reactant: CO[C:1](C(C)C)([OH:2])[CH2:3]SC
product: CO/[C:1](C(C)C)=[CH:3]\SC.[OH2:2]
bonds: broken C1–O2, C3–H4; formed O2–H4
reaction energy: +17.8 kcal/mol

reactant: CSC[C:1](O)([O:2]C)[CH:3](C)C
product: CSC[C:1](O)=[C:3](C)C.C[OH:2]
bonds: broken C1–O2, C3–H4; formed O2–H4
reaction energy: +18.9 kcal/mol

reactant: CO[C:1](C(C)C)([OH:2])[CH2:3]SC
product: CO[C:1](C(C)C)=[O:2].CS[CH3:3]
bonds: broken C1–C3, O2–H4; formed C3–H4
reaction energy: -4.9 kcal/mol

reactant: COC(O)(C(C)C)[CH2:1][S:2][CH3:3]
product: COC(O)(C(C)C)[CH3:1].[S:2]=[CH2:3]
bonds: broken C1–S2, C3–H4; formed C1–H4
reaction energy: +23.3 kcal/mol


reactant: C(/N=[CH2:1])=C1\[CH2:2][O:3]1
product: C1=N[CH2:1][O:3]C1=[CH2:2]
bonds: broken C2–O3; formed C1–O3
reaction energy: -43.9 kcal/mol

reactant: C(/N=[CH2:1])=[C:2]1\CO1
product: C1=N[CH2:1][C:2]12CO2
bonds: formed C1–C2
reaction energy: -2.3 kcal/mol


reactant: C/C(=C(\Cl)N=[CH2:1])[CH2:2]C
product: CC(/C(Cl)=N\[CH3:1])=[CH:2]\C
bonds: broken C2–H3; formed C1–H3
reaction energy: +1.1 kcal/mol

reactant: CC/[C:2](C)=C(/Cl)N=[CH2:1]
product: CC[C:2]1(C)C(Cl)=N[CH2:1]1
bonds: formed C1–C2
reaction energy: +2.3 kcal/mol

reactant: C/[C:2](=C(\Cl)N=[CH2:1])[CH2:3]C
product: C[C@H:2]1C(Cl)=N[CH2:1][C@H:3]1C
bonds: broken C3–H4; formed C1–C3, C2–H4
reaction energy: -18.6 kcal/mol

reactant: CC/C(=C(/Cl)N=[CH2:1])[CH3:2]
product: CCC(/C(Cl)=N/[CH3:1])=[CH2:2]
bonds: broken C2–H3; formed C1–H3
reaction energy: -3.9 kcal/mol